Computed activation energies (gas phase, electronic energies; relative to separate molecules; closed-shell steps only; ±3 kJ/mol)

reaction, barrier (kJ/mol)
CC(CCN)/C([SiH3])=C(\O)P>>C[C@@H]1CCN[C@@](O)(P)[C@@H]1[SiH3],235
CC(CCN)/C([SiH3])=C(\O)P>>CC(CCN)C([SiH3])=C=P.O,259
C[C@@H]1[C@@H]2CO[C@]2(O)[C@]1(C)N>>C[C@@H]1[C@H](CO)C(=O)[C@]1(C)N,162
C[C@@H]1[C@@H]2CO[C@]2(O)[C@]1(C)N>>C[C@@H]1CCOC(=O)[C@]1(C)N,277
C[C@@H]1[C@@H]2CO[C@]2(O)[C@]1(C)N>>CC(=N)[C@H](C)[C@@H]([C]O)CO,282
CN(S)OP.C[Si@@H]1N[C@H]1F>>CN(S)O[PH2]1NC(F)[SiH]1C,74
CCBSC(O)CS>>CCBS.O=CCS,218
CCBSC(O)CS>>CCBSC=O.CS,392
CC(C)(P)CC(C)(O)CS>>C/C(=C/S)CC(C)(C)P.O,283
CC(C)(P)CC(C)(O)CS>>C=C(CS)CC(C)(C)P.O,284
CC(C)(P)CC(C)(O)CS>>C/C(=C\C(C)(C)P)CS.O,292
CC(C)(P)CC(C)(O)CS>>C=S.CC(O)CC(C)(C)P,327
CC(C)(P)CC(C)(O)CS>>CC(C)CC(C)(CS)OP,333
CC(C)(P)CC(C)(O)CS>>C.CC(C)(P)CC(=O)CS,375
CC(C)(P)CC(C)(O)CS>>C/C(O)=C/S.CC(C)(C)P,424
C[C@@]1(OF)[C@H](O)[C@@H]1ON>>CC(=O)C(C=O)ON.F,19
C[C@@]1(OF)[C@H](O)[C@@H]1ON>>CC(=O)F.NO/C=C\O,41